Calculated reaction energies (gas phase, electronic energies; products apart; closed-shell steps only; ±0.7 kcal/mol)

**CO[C@@]1([C@H](C)N)CC1=S**
1. CC=N.COC1=C(S)C1; ΔE = +34.6 kcal/mol
2. CC(N)C1=CC1=S.CO; ΔE = +16.6 kcal/mol  (loss of methanol)
3. CO[C@@]1([C@H](C)N)C=C1S; ΔE = +8.3 kcal/mol
4. C=CC1(OC)CC1=S.N; ΔE = +17.0 kcal/mol  (loss of ammonia)

* * *

**Cc1ccc(-c2cncs2)cc1**
1. Cc1ccc(C=C=NC=S)cc1; ΔE = +44.5 kcal/mol

* * *

**Cc1occc1N(C)C**
1. C=C=C(/C=C\O)N(C)C; ΔE = +34.6 kcal/mol
2. C=C1OCC=C1N(C)C; ΔE = +11.1 kcal/mol  ([1,5] hydrogen shift)
3. C=C=C(C(C)=O)N(C)C; ΔE = +23.8 kcal/mol

* * *

**COCC1C=CO/C1=[NH+]\C(C)=O**
1. COCO/C(C)=[NH+]\c1ccco1; ΔE = +6.6 kcal/mol  ([1,5] shift of a group)

* * *

**COCSC(C)OC(C)C**
1. CC=S.COCOC(C)C; ΔE = +19.7 kcal/mol
2. C[CH-][S+](COC)OC(C)C; ΔE = +43.4 kcal/mol  ([1,2] shift of a group)

* * *

**CSC(ON)/C(C=S)=N/CN**
1. C=N/C(=C\SN)C(ON)SC; ΔE = +4.9 kcal/mol  ([1,5] shift of a group)
2. CSC(ON)C(=C\S)/N=C\N; ΔE = -14.4 kcal/mol  ([1,5] hydrogen shift)
3. CS/C(ON)=C(\C=S)NCN; ΔE = -6.2 kcal/mol
4. C=N/C(C=S)=C(/ON)SC.N; ΔE = +11.2 kcal/mol  (loss of ammonia)